[1,5] shift of a group: 12 computed examples (gas phase, electronic energies; closed-shell steps only)

barrier, reaction energy in eV
CO/C(Cl)=C(\C=O)ON → CO/C=C(/ON)C(=O)Cl: 2.32 ± 0.03, -0.22 ± 0.03
CC1=C(P)C(=O)CO1 → CC(=O)/C(P)=C1\CO1: 2.34 ± 0.02, +1.79 ± 0.02
CO/C=N\C=N/OC → COC(C)/N=C\N=O: 3.09 ± 0.02, +0.63 ± 0.09
Cl[C@@H]1C=C2C[C@H](C=N2)C1 → Cl[C@H]1N=C2C=CC[C@@H]1C2: 1.50 ± 0.03, -0.18 ± 0.03
C=C(N)C1=C(C=C=O)CN1 → C=C=C1NC/C1=C/C(N)=O: 1.43 ± 0.03, -0.06 ± 0.03
S=C=CC(S)=C1CC1 → C=C1CC(=S)C=C1S: 1.54 ± 0.02, -2.11 ± 0.02
C=CC=C=C(F)C=C → C=CC#C/C=C\CF: 2.91 ± 0.02, -0.03 ± 0.02
C=C1C=C(CCC)SC1 → CCCC(=S)C=C1CC1: 2.73 ± 0.03, +1.53 ± 0.03
C=C(CO)/N=C(/F)OC → CC/C(CO)=N\C(=O)F: 2.19 ± 0.03, -1.39 ± 0.03
C=CC(C)=C=C(C)CCl → CC/C=C(/C)C#CCCl: 3.56 ± 0.03, +0.14 ± 0.03
Cl[C@@H]1C=C2C[C@H](C=N2)C1 → Cl[C@H]1C[C@@H]1C1=NC=CC1: 1.99 ± 0.09, -1.01 ± 0.03
C=C/C(C)=C(/F)OC=S → C/C(=C/CC=S)C(=O)F: 1.41 ± 0.03, -1.00 ± 0.03